Calculated reaction path (electronic energies, gas phase; machine-learned potential, ±2 kJ/mol)

C[C@H]1[C@H]2S[C@@H]2C[C@H]1Br → C[C@H]1[CH-][S+]=CC[C@H]1Br (ring opening)

Start (Å)
C 0.291 0.027 1.935
C 0.138 -0.754 0.645
C 1.021 -0.304 -0.617
Br 2.594 0.737 -0.133
C 0.101 0.490 -1.648
C -1.054 0.738 -0.703
S -2.745 0.290 -0.249
C -1.189 -0.615 -0.092
H -0.398 -0.378 2.674
H 1.304 -0.058 2.323
H 0.074 1.086 1.814
H 0.364 -1.802 0.844
H 1.440 -1.186 -1.094
H -0.151 -0.156 -2.487
H 0.595 1.387 -2.013
H -0.743 1.472 0.031
H -1.227 -1.375 -0.867

Saddle point (Å), 61 kJ/mol above the start
C 0.227 0.034 1.892
C 0.143 -0.770 0.606
C 1.012 -0.308 -0.618
Br 2.617 0.687 -0.103
C 0.091 0.515 -1.578
C -1.041 1.004 -0.722
S -2.517 0.253 -0.237
C -1.222 -0.873 -0.035
H -0.477 -0.382 2.611
H 1.229 -0.029 2.312
H -0.006 1.087 1.759
H 0.452 -1.793 0.843
H 1.414 -1.175 -1.141
H -0.248 -0.130 -2.388
H 0.639 1.355 -2.005
H -0.693 1.721 0.015
H -1.208 -1.598 -0.847

Product (Å), -95 kJ/mol from the start
C 0.386 -0.161 1.773
C 0.201 -0.968 0.486
C 0.831 -0.294 -0.737
Br 2.776 -0.216 -0.553
C 0.306 1.107 -1.012
C -1.185 1.096 -1.186
S -2.153 -0.106 -0.631
C -1.258 -1.195 0.204
H 0.008 -0.727 2.622
H 1.437 0.066 1.944
H -0.173 0.773 1.721
H 0.681 -1.941 0.606
H 0.680 -0.927 -1.609
H 0.774 1.487 -1.920
H 0.611 1.775 -0.201
H -1.706 1.877 -1.717
H -1.802 -2.050 0.573

Bond lengths, start to saddle to product (Å; atoms in order): C6-C8 1.49, 2.01, 2.68